Partners for COC(=O)OCc1ccc(Cl)cc1: lowest calculated barriers found (gas phase, electronic energies; relative to separate molecules; closed-shell steps only; machine-learned potential, ±1.1 kcal/mol)

barrier and reaction energy in kcal/mol
ozone → COC(=O)OCC1=CC=C(Cl)[C@@H]2OOO[C@H]12   12.4   -23.2
hydrogen chloride → COC(O)(Cl)OCc1ccc(Cl)cc1   20.0   11.1
formonitrile oxide → COC(=O)OCC1=CC=C(Cl)[C@@H]2ON=C[C@H]12   21.0   -12.4
diazomethane → COC(=O)OC[C@@]12C=CC(Cl)=C[C@@H]1N=NC2   27.0   -4.2
hydrazine → COC(O)(NN)OCc1ccc(Cl)cc1   41.5   3.8
phosphine → COC(OP)OCc1ccc(Cl)cc1   71.1   6.9